Calculated reaction path (gas phase, no zero-point energy; machine-learned potential, ±0.7 kcal/mol)

C/C(=[O+]\C(C)(C)C)C(N)=O → C/C(=[O+]\CC(C)C)C(N)=O

Start (Å)
C 0.782 0.793 -0.816
C 2.060 0.072 -0.846
O -0.273 0.485 -0.227
C 0.743 2.121 -1.589
N -0.459 2.708 -1.660
O 1.785 2.517 -2.056
H 2.389 0.028 -1.884
H 2.028 -0.908 -0.392
H 2.799 0.708 -0.349
H -0.535 3.583 -2.149
H -1.269 2.319 -1.216
C 0.393 -0.752 1.833
C -0.593 -0.756 0.691
C -1.989 -0.399 1.139
C -0.563 -1.977 -0.193
H 0.015 -1.446 2.583
H 0.455 0.231 2.296
H 1.386 -1.087 1.549
H -2.658 -0.295 0.288
H -1.991 0.520 1.721
H -2.363 -1.205 1.768
H -0.904 -2.818 0.409
H 0.431 -2.218 -0.558
H -1.245 -1.871 -1.035

Saddle point (Å), 29.0 kcal/mol above the start
C 0.970 0.917 -1.400
C 2.301 0.260 -1.368
O -0.069 0.427 -0.975
C 0.945 2.320 -2.028
N -0.271 2.889 -2.058
O 1.981 2.797 -2.435
H 2.648 0.122 -2.392
H 2.265 -0.691 -0.847
H 3.021 0.932 -0.903
H -0.372 3.800 -2.470
H -1.073 2.398 -1.715
C 0.176 -1.227 2.321
C -0.903 -1.288 1.277
C -2.243 -0.701 1.622
C -0.567 -1.516 -0.060
H -0.179 -1.628 3.266
H 0.426 -0.178 2.478
H 1.074 -1.758 2.018
H -2.981 -0.870 0.841
H -2.112 0.372 1.751
H -2.612 -1.108 2.560
H -1.062 -2.458 0.947
H 0.402 -1.923 -0.308
H -1.342 -1.537 -0.813

Product (Å), 6.2 kcal/mol from the start
C 0.872 0.722 -1.037
C 2.178 0.058 -1.020
O -0.247 0.182 -0.870
C 0.842 2.226 -1.338
N -0.377 2.776 -1.398
O 1.908 2.774 -1.498
H 2.428 -0.166 -2.064
H 2.194 -0.856 -0.439
H 2.923 0.775 -0.683
H -0.443 3.759 -1.600
H -1.216 2.245 -1.258
C 0.298 -1.047 1.829
C -0.857 -1.394 0.896
C -2.116 -0.598 1.222
C -0.473 -1.264 -0.562
H 0.004 -1.219 2.862
H 0.573 0.006 1.751
H 1.179 -1.657 1.632
H -2.932 -0.840 0.542
H -1.927 0.475 1.172
H -2.444 -0.823 2.234
H -1.080 -2.460 1.001
H 0.425 -1.809 -0.833
H -1.290 -1.511 -1.233

Changing bonds at start, saddle and product (Å; atoms numbered as listed): O3–C13 1.58, 2.95, 2.44; C15–H22 1.09, 1.47, 2.06; O3–C15 2.48, 2.20, 1.50; C13–H22 2.10, 1.23, 1.09


CCC1=C(C)OCC1ON → CCC1=CCOC1C.N=O

Start (Å)
C -2.471 0.491 1.109
C -1.709 -0.083 -0.083
C -0.230 0.086 0.044
C 0.612 0.782 -0.733
C 0.382 1.615 -1.937
O 1.931 0.696 -0.363
C 1.957 -0.004 0.892
C 0.585 -0.655 1.066
O 0.569 -2.079 0.875
N 0.997 -2.487 -0.418
H -3.542 0.313 1.012
H -2.307 1.565 1.192
H -2.142 0.028 2.039
H -1.931 -1.150 -0.167
H -2.059 0.384 -1.004
H 0.947 1.215 -2.779
H -0.672 1.638 -2.198
H 0.727 2.634 -1.762
H 2.772 -0.725 0.877
H 2.139 0.727 1.679
H 0.219 -0.553 2.086
H 0.474 -1.919 -1.083
H 1.968 -2.194 -0.509

Saddle point (Å), 47.7 kcal/mol above the start
C -2.430 -0.008 1.366
C -1.713 0.247 0.049
C -0.235 0.400 0.199
C 0.680 0.397 -0.911
C 0.399 0.933 -2.277
O 1.956 0.688 -0.450
C 1.963 0.389 0.953
C 0.520 0.258 1.314
O 0.412 -2.105 0.650
N 0.858 -2.106 -0.546
H -3.500 -0.116 1.204
H -2.277 0.818 2.062
H -2.059 -0.922 1.826
H -1.896 -0.589 -0.633
H -2.119 1.135 -0.440
H 1.154 0.595 -2.983
H -0.578 0.597 -2.620
H 0.410 2.023 -2.257
H 2.505 -0.549 1.116
H 2.483 1.190 1.477
H 0.166 0.125 2.323
H 0.620 -0.995 -1.066
H 1.897 -2.080 -0.520

Product (Å), 24.5 kcal/mol from the start
C -2.695 0.487 1.394
C -1.941 0.332 0.084
C -0.461 0.224 0.243
C 0.442 -0.014 -0.935
C 0.348 1.034 -2.026
O 1.767 -0.014 -0.390
C 1.717 0.079 1.037
C 0.271 0.286 1.353
O 1.879 -3.109 -0.111
N 2.725 -2.795 -0.923
H -3.766 0.555 1.218
H -2.382 1.389 1.920
H -2.513 -0.364 2.050
H -2.295 -0.556 -0.448
H -2.164 1.176 -0.575
H 1.112 0.858 -2.779
H -0.627 0.994 -2.513
H 0.494 2.028 -1.604
H 2.102 -0.845 1.478
H 2.352 0.907 1.357
H -0.098 0.433 2.356
H 0.238 -1.004 -1.365
H 2.714 -1.748 -0.986

Changing bonds at start, saddle and product (Å; atoms numbered as listed): C8–O9 1.44, 2.46, 4.03; N10–H22 1.02, 1.25, 3.10; C4–H22 2.73, 1.40, 1.10


C/C(O)=C(C)/C(C)=C(/N)F → CC(=O)/C(C)=C(/C)C(N)F ([1,5] hydrogen shift)

Start (Å)
C 1.836 0.310 2.338
C 1.125 0.438 1.035
O 1.769 1.354 0.247
C 0.020 -0.209 0.631
C -0.725 -1.221 1.456
C -0.565 0.084 -0.705
C -1.870 0.830 -0.750
C 0.020 -0.332 -1.832
N -0.473 -0.192 -3.131
F 1.220 -0.967 -1.769
H 1.369 -0.410 2.998
H 1.863 1.279 2.836
H 2.866 0.004 2.161
H 1.307 1.394 -0.598
H -0.691 -2.202 0.978
H -1.777 -0.946 1.553
H -0.320 -1.322 2.457
H -1.790 1.746 -0.163
H -2.672 0.236 -0.309
H -2.145 1.078 -1.771
H -0.997 -1.003 -3.427
H 0.279 -0.038 -3.788

Saddle point (Å), 31.6 kcal/mol above the start
C 1.622 0.412 2.350
C 1.213 0.198 0.921
O 1.944 0.810 0.062
C 0.019 -0.469 0.575
C -0.846 -1.075 1.654
C -0.501 -0.187 -0.701
C -1.974 0.015 -0.902
C 0.397 0.165 -1.744
N -0.109 0.679 -2.953
F 1.420 -0.774 -1.948
H 0.885 0.076 3.069
H 1.813 1.474 2.492
H 2.559 -0.113 2.532
H 1.221 0.906 -0.907
H -1.550 -1.783 1.223
H -1.423 -0.330 2.208
H -0.242 -1.628 2.369
H -2.231 1.064 -0.749
H -2.550 -0.573 -0.193
H -2.271 -0.240 -1.917
H -0.280 -0.056 -3.629
H 0.530 1.342 -3.367

Product (Å), -8.4 kcal/mol from the start
C 1.453 0.838 2.354
C 1.447 0.193 0.986
O 2.448 0.200 0.298
C 0.164 -0.453 0.557
C -0.577 -1.192 1.647
C -0.329 -0.310 -0.685
C -1.656 -0.872 -1.110
C 0.366 0.487 -1.758
N -0.462 1.530 -2.243
F 0.690 -0.430 -2.787
H 0.490 1.288 2.591
H 2.241 1.585 2.382
H 1.664 0.085 3.114
H 1.312 0.896 -1.429
H -1.036 -2.099 1.262
H -1.368 -0.581 2.085
H 0.095 -1.486 2.450
H -2.428 -0.102 -1.068
H -1.980 -1.692 -0.478
H -1.595 -1.235 -2.135
H -1.314 1.176 -2.653
H 0.024 2.084 -2.933

Bond lengths, start to saddle to product (Å; atoms in order): O3–H14 0.96, 1.21, 2.18; C8–H14 2.48, 1.39, 1.08